[1,5] hydrogen shift, calculated barrier and reaction energy (gas phase, no zero-point energy; closed-shell steps only; from a machine-learned potential)

barrier, reaction energy in eV
CCCC(C)(S)N(C)/C=C\O | CCCC(C)([S-])/[N+](C)=C/CO | 1.93 ± 0.03 | 0.80 ± 0.03
FC#CC(F)=C1CC1 | FC=C=C(F)C1=CC1 | 2.14 ± 0.03 | 0.05 ± 0.02
C=C=CC(=C)CC=O | C#C/C=C(\C)CC=O | 2.21 ± 0.01 | -0.01 ± 0.01
Nc1ccc(/C=C\Cl)cc1 | NC1C=CC(=C=CCl)C=C1 | 4.81 ± 0.03 | 2.06 ± 0.03
O=C1CC2CC=C12 | OC1=C2C=CC2C1 | 3.11 ± 0.01 | 0.88 ± 0.01
C=NC(=O)CB(O)O | C=[N+]=C(O)CB([O-])O | 1.96 ± 0.02 | 1.93 ± 0.02
C/N=C(\N=O)C(N)O | C=N/C(=N\O)C(N)O | 1.04 ± 0.09 | -0.77 ± 0.09
C=CCCC(=O)/N=C\CF | C=CCC/C(O)=N/C=C/F | 1.47 ± 0.03 | 0.29 ± 0.03
CSCC(=O)/N=C/c1ccco1 | CSCC(=O)N=C=C1C=CCO1 | 4.09 ± 0.04 | 1.53 ± 0.04
CC(=O)/N=C\CCO | C/C(O)=N/C=C/CO | 1.54 ± 0.02 | 0.35 ± 0.02